Calculated relative energies of isomers, kcal/mol (gas phase, no zero-point energy; best shapes found; machine-learned potential, ±0.7 kcal/mol)

C=C=C(C=N)CN(C)C=O  0
C#CC1(C=N)CN(C)CO1  28
C#CC(=C=N)CN(C)CO  39